Lowest calculated barriers found (gas phase, electronic energies; reactants and products apart; closed-shell steps only; ±3 kJ/mol)

reactant: CBC.O=S(=O)(Cl)CCCl
product: CB(C)OS(=O)CCCl.Cl
reaction energy: -174 kJ/mol
barrier: 98 kJ/mol

reactant: CBC.O=S(=O)(Cl)CCCl
product: CB(C)C(CCl)S(=O)(=O)Cl.[H][H]
reaction energy: 0 kJ/mol
barrier: 135 kJ/mol

reactant: CBC.O=S(=O)(Cl)CCCl
product: CB(C)OS(=O)Cl.CCCl
reaction energy: -186 kJ/mol
barrier: 191 kJ/mol

reactant: C=C1COC1F.CCCC(C)S
product: C=C(CCCC[C@H](C)S)[C@H](O)F
reaction energy: -156 kJ/mol
barrier: 263 kJ/mol

reactant: C=C1COC1F.CCCC(C)S
product: CCC[C@](C)(S)[C@@]1(C)CO[C@@H]1F
reaction energy: -122 kJ/mol
barrier: 349 kJ/mol

reactant: C=C1N[C@H](C)C(=O)[C@H]1Cl
product: C=C1[NH2+]C(C)C([O-])=C1Cl
reaction energy: 109 kJ/mol
barrier: 252 kJ/mol

reactant: C=C1N[C@H](C)C(=O)[C@H]1Cl
product: C=CC(=O)C(Cl)C(C)=N
reaction energy: 42 kJ/mol
barrier: 273 kJ/mol

reactant: C=C1N[C@H](C)C(=O)[C@H]1Cl
product: C=CC(=O)C(Cl)C(=C)N
reaction energy: 48 kJ/mol
barrier: 319 kJ/mol

reactant: C=C1N[C@H](C)C(=O)[C@H]1Cl
product: C=C1[C@H](Cl)[C@]2(O)[C@@H](C)N12
reaction energy: 166 kJ/mol
barrier: 353 kJ/mol